Computed reactions, easiest found (gas phase, electronic energies; relative to separate molecules; from a machine-learned potential, ±0.8 kcal/mol)

reactant: CC1(Br)N=CS1.O=C=CC(P)Cl
product: C/C(Br)=N/[C@H]1SC(=O)[C@@H]1[C@H](P)Cl
barrier: 41.3 kcal/mol
reaction energy: -46.5 kcal/mol